Lowest calculated barriers found (gas phase, no zero-point energy; products in contact)

reaction, barrier, reaction energy (kJ/mol)
CC(C)CC#[NH+] >> C=C=[NH2+].C=CC  205 ± 2  137 ± 2
CC(C)CC#[NH+] >> CCC(C)C#[NH+]  206 ± 2  -2 ± 2
CC(C)CC#[NH+] >> C=C=[NH+]C(C)C  227 ± 2  40 ± 2
CC(C)CC#[NH+] >> CC(C)=CC#[NH+].[H][H]  305 ± 2  110 ± 2
CC(C)CC#[NH+] >> CC1CC(=[NH2+])C1  347 ± 2  -46 ± 2
CC(C)CC#[NH+] >> CC1(C)CC1=[NH2+]  352 ± 2  27 ± 2
CC(C)CC#[NH+] >> CC(C)C=C=[NH2+]  367 ± 2  44 ± 2
[NH+]#CCC=O >> N#CCC=[OH+]  106 ± 1  42 ± 1
[NH+]#CCC=O >> CC#[NH+].[C-]#[O+]  186 ± 1  -47 ± 1
[NH+]#CCC=O >> N=C=CC=[OH+]  216 ± 2  -33 ± 2
[NH+]#CCC=O >> CC#[O+].[C-]#[NH+]  278 ± 2  33 ± 1
[NH+]#CCC=O >> c1c[nH+]oc1  299 ± 2  5 ± 1
[NH+]#CCC=O >> N=C=CC#[O+].[H][H]  346 ± 2  113 ± 1
[NH+]#CC[SiH3] >> C=C=[NH+][SiH3]  190 ± 1  8 ± 1
[NH+]#CC[SiH3] >> [H][H].[NH+]#CC=[SiH2]  260 ± 1  166 ± 1
[NH+]#CC[SiH3] >> C[SiH2]C#[NH+]  265 ± 1  -52 ± 1
[NH+]#CC[SiH3] >> [NH2+]=C=C[SiH3]  373 ± 1  36 ± 1
[NH+]#CCc1cccs1 >> N#CCc1ccc[sH+]1  146 ± 2  76 ± 2
[NH+]#CCc1cccs1 >> N=C/C=C1\C=CC=[S+]1  175 ± 2  15 ± 2
CSCC#[NH+] >> C=[S+]C[C]N  178 ± 2  177 ± 2
CSCC#[NH+] >> C[SH+]CC#N  194 ± 2  15 ± 2
CSCC#[NH+] >> C=C=[NH+]SC  277 ± 9  83 ± 1
CSCC#[NH+] >> C/[NH+]=C1/CS1  330 ± 2  -40 ± 1
C=CCC#[NH+] >> C1=CC[NH+]=C1  204 ± 1  -148 ± 1
C=CCC#[NH+] >> C=C[CH+]C=N  218 ± 1  123 ± 2
C=CCC#[NH+] >> C[CH+]CC#N  222 ± 1  118 ± 2
C=CCC#[NH+] >> [C]1C[CH+]CN1  269 ± 8  229 ± 9
C=CCC#[NH+] >> C#C.C=C=[NH2+]  284 ± 2  181 ± 1
C=CCC#[NH+] >> [NH2+]=C1C=CC1  341 ± 2  -52 ± 1